Calculated barriers (electronic energies, gas phase; closed-shell steps only; from a machine-learned potential, ±0.6 kcal/mol)

reactant: CC(=O)OC[C:1](=[NH2+])O[B-:2](F)(F)[F:3]
product: CC(=O)OC[C:1](N)(O[B:2](F)F)[F:3]
bonds: broken B2-F3; formed C1-F3
barrier: 35.1 kcal/mol

reactant: C[C:1](=O)[O:2]CC(=[NH2+])O[B-:3](F)(F)[F:4]
product: C[C:1](=O)[F:4].[NH2+]=C1C[O:2][B-:3](F)(F)O1
bonds: broken C1-O2, B3-F4; formed C1-F4, O2-B3
barrier: 77.6 kcal/mol

reactant: CC(=O)[O:1][CH2:2][C:3](=[NH2+])O[B-:4](F)(F)[F:5]
product: CC(=O)[O:1][C:3](N)(O[B:4](F)F)[CH2:2][F:5]
bonds: broken O1-C2, B4-F5; formed O1-C3, C2-F5
barrier: 95.9 kcal/mol


reactant: CC#C[C@@H:1](CC)[C@H:2](C)[F:3]
product: CC#C/[C:1](CC)=[CH:2]/C.[FH:3]
bonds: broken C1-H4, C2-F3; formed F3-H4
barrier: 60.3 kcal/mol

reactant: C[C@H](F)[C@@H:2](C#[C:1]C)[CH2:3][CH3:4]
product: CC(F)[CH:2]=C=[CH:1]C.[CH2:3]=[CH2:4]
bonds: broken C2-C3, C4-H5; formed C1-H5
barrier: 60.8 kcal/mol

reactant: CC#C[C@@H](CC)[C@H:1]([CH3:2])[F:3]
product: CC#CC(CC)[CH:1]=[CH2:2].[FH:3]
bonds: broken C1-F3, C2-H4; formed F3-H4
barrier: 62.4 kcal/mol

reactant: CC[C@H:2](C#[C:1]C)[C@@H:3](F)[CH3:4]
product: CC[CH:2]=C=[CH:1]C.F[CH:3]=[CH2:4]
bonds: broken C2-C3, C4-H5; formed C1-H5
barrier: 65.8 kcal/mol


reactant: CNCC/C(=C/[SH:1])[CH2:2][SH:3]
product: CNCCC(C=[S:1])=[CH2:2].[SH2:3]
bonds: broken S1-H4, C2-S3; formed S3-H4
barrier: 33.3 kcal/mol

reactant: C[NH:1][CH2:2][CH2:3]/C(=C/S)CS
product: C[N:1]=[CH2:2].S/C=C(\CS)[CH3:3]
bonds: broken N1-H4, C2-C3; formed C3-H4
barrier: 107.5 kcal/mol


reactant: CON1C[CH:1]1[C:2](=O)[Cl:3]
product: CON1C[C:1]1=[C:2]=O.[ClH:3]
bonds: broken C1-H4, C2-Cl3; formed Cl3-H4
barrier: 51.6 kcal/mol

reactant: C[O:1][N:2]1C[CH:3]1[C:4](=O)Cl
product: C1[N:2]=[CH:3]1.C[O:1][C:4](=O)Cl
bonds: broken O1-N2, C3-C4; formed O1-C4
barrier: 58.7 kcal/mol

reactant: C[O:1][N:2]1C[CH:3]1C(=O)Cl
product: C[OH:1].O=C(Cl)[C:3]1=[N:2]C1
bonds: broken O1-N2, C3-H4; formed O1-H4
barrier: 60.1 kcal/mol


reactant: N=[CH:1][CH:2]1N=CN=[N:3]1
product: N=[CH:1][n:3]1ncn[cH:2]1
bonds: broken C1-C2; formed C1-N3
barrier: 22.7 kcal/mol

reactant: N=C[CH:1]1N=CN=[N:2]1
product: N=C[c:1]1ncn[nH:2]1
bonds: broken C1-H3; formed N2-H3
barrier: 24.6 kcal/mol

reactant: N=[CH:1][CH:2]1N=NC=[N:3]1
product: N=[CH:1][n:3]1cnn[cH:2]1
bonds: broken C1-C2; formed C1-N3
barrier: 28.0 kcal/mol

reactant: C1=N[CH:3]([CH:2]=[NH:1])N=[N:4]1
product: [N:1]#[CH:2].c1n[cH:3]n[nH:4]1
bonds: broken N1-H5, C2-C3; formed N4-H5
barrier: 29.4 kcal/mol

reactant: N=C[CH:1]1N=NC=[N:2]1
product: N=C[c:1]1nnc[nH:2]1
bonds: broken C1-H3; formed N2-H3
barrier: 30.2 kcal/mol


reactant: CC(C)[C@@:1]([C@@H](C)F)([OH:2])[F:3]
product: CC(C)[C:1](C(C)F)=[O:2].[FH:3]
bonds: broken C1-F3, O2-H4; formed F3-H4
barrier: 45.3 kcal/mol

reactant: C[C@@H](F)[C@:2](F)([CH:1](C)C)[OH:3]
product: CC(F)[C:2](F)=[O:3].C[CH2:1]C
bonds: broken C1-C2, O3-H4; formed C1-H4
barrier: 90.0 kcal/mol